Loss of methane, calculated (gas phase, electronic energies; products apart; closed-shell steps only; from a machine-learned potential)

barrier, reaction energy in kJ/mol
CO/C(C)=N\COc1ccccc1 → C.CC(=O)/N=C\Oc1ccccc1: 294 ± 4, -29 ± 4
C#CC/C(=N/C)OC → C.C#CCC(=O)N=C: 291 ± 2, 2 ± 2
CO/C(CN)=N\CC#N → C.N#C/C=N/C(=O)CN: 294 ± 3, 13 ± 3
C/N=C(/CCC#N)OC → C.C=NC(=O)CCC#N: 283 ± 3, -4 ± 3
CO/C(CS(C)(=O)=O)=N/CNC(C)=O → C.CO/C(C=S(=O)=O)=N/CNC(C)=O: 404 ± 9, 178 ± 4
COC/N=C(/C)OC → C.CO/C=N/C(C)=O: 275 ± 2, -66 ± 2
CO/C(C)=N\CC(C)C → C.CC(=O)/N=C/C(C)C: 281 ± 3, -19 ± 3
C/N=C(/CCF)OC → C.C=NC(=O)CCF: 289 ± 2, 4 ± 2
C#CCC/C(=N/C)OC → C.C#CCCC(=O)N=C: 290 ± 3, 2 ± 3
CO/C(C[SiH3])=N\CN → C.N/C=N\C(=O)C[SiH3]: 282 ± 2, -87 ± 2
CO/C(C)=N\CCO → C.CC(=O)/N=C/CO: 285 ± 3, -11 ± 2